Loss of hydrogen chloride, calculated (gas phase, no zero-point energy; products apart; closed-shell steps only; ±0.6 kcal/mol)

(reaction energy, barrier; kcal/mol)
- NC(O)CC(Cl)Cl → Cl.NC(O)/C=C\Cl: +19, 62
- O=C(Cl)CC1CO1 → Cl.O=C=CC1CO1: +28, 46
- C=C(S)C(Cl)CCC → C=C(S)/C=C/CC.Cl: +16, 51
- O=C(Cl)CC1CC1 → Cl.O=C=CC1CC1: +29, 48
- CO/C=C(\N)C(C)(Cl)CN → CO/C=C(N)/C(C)=C/N.Cl: +13, 38
- CCCC(=O)Cl → CC1CC1=O.Cl: +49, 77
- O=C[C@@H](O)[C@@]1(F)C[C@H]1Cl → Cl.O=CC(O)C1(F)C=C1: +32, 79
- C[Si](C)(C)CC(=O)Cl → C[Si](C)(C)C=C=O.Cl: +22, 36
- CCC(=O)CN(C)C(=N)Cl → CCC(=O)CN(C)C#N.Cl: +15, 34
- C=N[C@@H](O)[C@H](C)CCl → C=NC(O)C(=C)C.Cl: +20, 59
- Cl/C=N\Cl → Cl.[C-]#[N+]Cl: +32, 57
- O=C(Cl)CC1CC1 → Cl.O=C1C[C@@H]2C[C@H]12: +27, 72
- C=C(CCC)CC(C)Cl → C=CCC(=C)CCC.Cl: +21, 56
- O=C(Cl)Cc1ccc(C(F)(F)F)cc1 → Cl.O=C=Cc1ccc(C(F)(F)F)cc1: +25, 46
- CO[C@@H]1C[C@]12C[C@@]2(C)Cl → CO[C@@H]1C[C@]12C=C2C.Cl: +43, 71